Lowest calculated barriers found (electronic energies, gas phase; products apart; closed-shell steps only; from a machine-learned potential, ±0.5 kcal/mol)

**C/C(F)=C/C(C)F**
1. C=C/C=C(/C)F.F; barrier 57.5 kcal/mol, reaction energy 11.8 kcal/mol  (loss of hydrogen fluoride)
2. C=C(F)/C=C/C.F; barrier 67.1 kcal/mol, reaction energy 12.7 kcal/mol  (loss of hydrogen fluoride)
3. C=C(F)/C=C\C.F; barrier 71.1 kcal/mol, reaction energy 15.4 kcal/mol  (loss of hydrogen fluoride)
4. C=C=CC(C)F.F; barrier 72.5 kcal/mol, reaction energy 28.5 kcal/mol  (loss of hydrogen fluoride)
5. CC=C=C(C)F.F; barrier 72.5 kcal/mol, reaction energy 29.7 kcal/mol  (loss of hydrogen fluoride)
6. C/C=C(\F)C(C)F; barrier 106.4 kcal/mol, reaction energy 2.0 kcal/mol
**COC1C=CC1=S**
1. CO/C=C/C=C=S; barrier 23.4 kcal/mol, reaction energy -6.0 kcal/mol  (ring opening)
2. CO[C@]12C[C@H]1C2=S; barrier 66.6 kcal/mol, reaction energy 14.0 kcal/mol
3. C=O.SC1=CC=C1; barrier 73.5 kcal/mol, reaction energy 51.0 kcal/mol  (loss of formaldehyde)
4. COC1=CC=C1S; barrier 82.1 kcal/mol, reaction energy 33.9 kcal/mol  ([1,5] hydrogen shift)